Computed reactions and barriers (electronic energies, gas phase; products apart)

C1=C[CH:2](C2CC2)[CH2:1]1>>C(/C=[CH:2]/C1CC1)=[CH2:1]
broken C1–C2
ΔE = -13.2 ± 0.3 kcal/mol, Ea = 31.7 ± 0.3 kcal/mol

C1=C[CH:2](C2CC2)[CH2:1]1>>C(/C=[CH:2]\C1CC1)=[CH2:1]
broken C1–C2
ΔE = -10.3 ± 0.3 kcal/mol, Ea = 38.3 ± 0.4 kcal/mol

C1=[CH:1]C[CH:2]1[CH:3]1C[CH2:4]1>>C1=[CH:2]C[CH2:1]1.C1[CH:3]=[CH:4]1
broken C2–C3, C4–H5; formed C1–H5
ΔE = 52.5 ± 0.3 kcal/mol, Ea = 72.3 ± 0.3 kcal/mol

C1=[CH:1]C[CH:2]1[CH:3]1[CH2:4][CH2:5]1>>C1=[CH:2]C[CH:1]1[CH2:5][CH:3]=[CH2:4]
broken C2–C3, C4–C5; formed C1–C5
ΔE = -5.5 ± 0.3 kcal/mol, Ea = 72.4 ± 0.3 kcal/mol

F[CH:2]1C=C[CH2:1]1>>F/[CH:2]=C/C=[CH2:1]
broken C1–C2
ΔE = -9.5 ± 0.3 kcal/mol, Ea = 30.7 ± 0.4 kcal/mol

C1[CH:2]=[CH:1][CH:3]1[F:4]>>C1[C@H:2]2[C@H:1]([F:4])[C@@H:3]12
broken C3–F4; formed C1–F4, C2–C3
ΔE = 14.2 ± 0.3 kcal/mol, Ea = 71.6 ± 0.3 kcal/mol

C1=C[CH:2]([F:3])[CH2:1]1>>C1=C[CH:2]=[CH:1]1.[FH:3]
broken C1–H4, C2–F3; formed F3–H4
ΔE = 49.7 ± 0.4 kcal/mol, Ea = 81.0 ± 0.3 kcal/mol

C1=[CH:1][CH2:2][CH:3]1[F:4]>>C1=[CH:1][CH:3]1[CH2:2][F:4]
broken C1–C2, C3–F4; formed C1–C3, C2–F4
ΔE = 25.5 ± 0.3 kcal/mol, Ea = 92.0 ± 0.4 kcal/mol

F[CH:2]1C=C[CH2:1]1>>F[C:2]1=[CH:1]C=C1.[H:3][H:4]
broken C1–H3, C2–H4; formed H3–H4
ΔE = 72.2 ± 0.3 kcal/mol, Ea = 101.1 ± 0.3 kcal/mol

CC[CH:2]1C=C([Si](C)(C)C)[CH2:1]1>>CC/[CH:2]=C/C([Si](C)(C)C)=[CH2:1]
broken C1–C2
ΔE = -8.9 ± 0.7 kcal/mol, Ea = 35.0 ± 0.7 kcal/mol

CC[CH:2]1C=C([Si](C)(C)C)[CH2:1]1>>CC/[CH:2]=C\C([Si](C)(C)C)=[CH2:1]
broken C1–C2
ΔE = -6.2 ± 0.7 kcal/mol, Ea = 39.3 ± 0.7 kcal/mol

C[Si](C)(C)[C:1]1=C[CH:2]([CH2:3][CH3:4])C1>>C[Si](C)(C)[CH:1]1C=[CH:2]C1.[CH2:3]=[CH2:4]
broken C2–C3, C4–H5; formed C1–H5
ΔE = 30.2 ± 0.7 kcal/mol, Ea = 60.8 ± 0.7 kcal/mol

C[Si](C)(C)[C:2]1=[CH:1]C([CH2:3]C)C1>>C[Si](C)(C)[C@H:2]1C[C@H]2[C@@H:1]1[C@H:3]2C
broken C3–H4; formed C1–C3, C2–H4
ΔE = 7.7 ± 0.7 kcal/mol, Ea = 82.7 ± 2.1 kcal/mol

COC[CH:2]1C=C[CH2:1]1>>COC/[CH:2]=C/C=[CH2:1]
broken C1–C2
ΔE = -11.0 ± 0.3 kcal/mol, Ea = 34.4 ± 0.4 kcal/mol

COC[CH:2]1C=C[CH2:1]1>>COC/[CH:2]=C\C=[CH2:1]
broken C1–C2
ΔE = -9.6 ± 0.3 kcal/mol, Ea = 37.4 ± 0.5 kcal/mol

C1C(C[O:3][CH3:4])[CH:1]=[CH:2]1>>C1[C@@H]2C[O:3][C@H:2]1[C@H:1]2[CH3:4]
broken O3–C4; formed C1–C4, C2–O3
ΔE = -16.9 ± 0.3 kcal/mol, Ea = 88.8 ± 0.3 kcal/mol